[R]CC(O)(C#N)CCl: calculated barriers for 5 substituents R (gas phase, no zero-point energy; products apart; closed-shell steps only; lowest routes found; ±0.6 kcal/mol)

R = cyclopropyl: N#CC(O)(CCl)CC1CC1 → O=C(CCl)CC1CC1.[C-]#[NH+]

R,barrier / kcal/mol,reaction energy / kcal/mol
cyclopropyl,84.5,31.2
amino,87.0,33.5
methylsulfonyl,70.6,30.0
H,61.0,30.8
methoxy,84.5,32.5